Isomers, calculated energies in eV (gas phase, electronic energies; best shapes found)

CC(C)C(C)(O)NC=O  0.00
CCCC(O)NC(C)=O  0.01 ± 0.03
C[C@H]1C[C@@H](O)N[C@]1(C)O  0.36 ± 0.03

CP1COC(Br)CO1  0.00
CPCOCC(=O)Br  0.67 ± 0.02
CP(C=O)COCBr  0.89 ± 0.02
CPCOC(Br)C=O  0.98 ± 0.02
CPCO[C]C(O)Br  3.09 ± 0.02

CCC1OC=CC1=O  0.00
C=CC(=O)C(C)C=O  0.50 ± 0.02
CC1=COCC1C=O  0.60 ± 0.02
C[C@@H]1[C@H]2CO[C@@H]1C2=O  1.32 ± 0.02
C/C=C/OCC=C=O  1.40 ± 0.02
C/C=C/OCC#CO  2.79 ± 0.02

C=C1C(Cl)=CCO[SiH]1C  0.00
C=C[SiH](C)C(=C)C(=O)Cl  1.07 ± 0.03
C=C1[Si@H](C)[C@H]2CO[C@@]12Cl  2.39 ± 0.03

CCO/C(C)=N/O[SiH3]  0.00
CCOC(C)([SiH3])N=O  2.07 ± 0.02
CCOC1(C)[SiH2]N1O  2.13 ± 0.02

CN[C@H]1C(=O)O[C@H](OC)N1C  0.00
COC(=O)N(C)NC(C)C=O  0.47 ± 0.03
CO[C@H]1OC(=O)[C@H](C)NN1C  0.67 ± 0.03
COC(O)N(C)NC(C)=C=O  2.12 ± 0.03